Reactions found by calculation (gas phase, electronic energies; reactants and products apart; from a machine-learned potential, ±0.04 eV)

CB(O)[C:2](O)=[CH2:1].CC/C([CH3:3])=[N:4]/C → CCC(=[CH2:3])[N:4](C)[CH2:1][CH:2](O)B(C)O (addition): broken C3–H5; formed C1–N4, C2–H5; barrier 2.09 eV, ΔE -0.29 eV

C=C([OH:1])[B:2](C)O.C[CH2:3]/[C:4](C)=[N:5]/C → C=C1[O:1][C:4](C)=[N+:5](C)[B-:2]1(C)O.C[CH3:3] (exchange): broken O1–H6, C3–C4; formed O1–C4, B2–N5, H6–C3; barrier 4.14 eV, ΔE -0.58 eV